Calculated reactions (gas phase, electronic energies; closed-shell steps only)

CC1=C(C)[C@H:3](C)C[C@H:1]1[NH2:2] → CC1=[CH:1]C[C:3](C)=C1C.[NH3:2] (loss of ammonia): broken C1–N2, C3–H4; formed N2–H4; Ea = 2.66 ± 0.03 eV

CC1=[C:1](C)[C@H](C)[CH2:3][C@H:2]1N → C/C([C@:1]1(C)[C@H](C)[CH2:3]1)=[CH:2]/N ([1,3] shift of a group): broken C2–C3; formed C1–C3; Ea = 3.78 ± 0.09 eV

CC1=C(C)[C@H:1]([NH2:2])[CH2:3][C@H]1C → C/C(=C(\C)[CH:1]=[NH:2])C(C)[CH3:3] (rearrangement): broken C1–C3, N2–H4; formed C3–H4; Ea = 4.31 ± 0.03 eV

CC1=[C:1](C)[C@H:2]([NH2:3])C[C@H]1C → C/C(C(C)C[CH:2]=[NH:3])=[CH:1]\C (rearrangement): broken C1–C2, N3–H4; formed C1–H4; Ea = 4.33 ± 0.03 eV